Calculated relative energies of isomers, kcal/mol (gas phase, electronic energies; best shapes found; ±0.6 kcal/mol)

| isomer | energy |
|---|---|
| C=C(/C=N/C=O)CC | 0.0 |
| C=C/C(CC)=N\C=O | 0.3 |
| CC[C@@]12C[C@@H]1N2C=O | 40.5 |

---

| isomer | energy |
|---|---|
| O=C1CN(C(=O)O)C1O | 0.0 |
| O=C[C@H]1OC(O)=N[C@H]1O | 4.0 |
| O=C(O)/N=C/O/C=C\O | 6.1 |
| O=C(O)/N=C/O/C=C/O | 9.6 |
| O=C[C@H]1O[C@H]1N=C(O)O | 21.7 |
| O=C(O)N1[C@@H]2O[C@@H]2[C@@H]1O | 26.9 |

---

| isomer | energy |
|---|---|
| C=NC(O)C(=C)CC | 0.0 |
| C=N[C@@H]1O[C@]1(C)CC | 5.0 |
| C=N[C@@H]1O[C@@]1(C)CC | 5.1 |
| CC[C@@]12CCN1[C@@H]2O | 15.3 |

---

| isomer | energy |
|---|---|
| COC(O)/C(C=S)=C/CO | 0.0 |
| COC1OSC/C1=C\CO | 5.1 |
| CO[C]/C(=C/CO)C[SH]=O | 69.9 |

---

| isomer | energy |
|---|---|
| C#CC(C)(C)C(=O)[S-] | 0.0 |
| C#C/C(C)=C(\[O-])SC | 18.2 |
| C#C/C(C)=[C-]\OSC | 86.2 |

---

| isomer | energy |
|---|---|
| C/C(CO)=N/C(N)=O | 0.0 |
| C=C(CO)NC(N)=O | 1.5 |
| C=C(CO)[NH2+]C(=N)[O-] | 33.0 |

---

| isomer | energy |
|---|---|
| C=C1C(=N)C[C@@H](C)[C@H]1C | 0.0 |
| C[C@@H]1C[C@@](C)(C#N)[C@H]1C | 0.5 |
| C=C1C(=N)C(C)(C)C1C | 19.3 |
| C=C(C)C(C)C(C)=C=N | 25.7 |
| C=C(C)[C@@H](C)[C@]1(C)C=N1 | 42.0 |

---

| isomer | energy |
|---|---|
| O=CCONC=O | 0.0 |
| O=CNO/C=C\O | 3.5 |
| O=CCO/N=C/O | 5.2 |
| OC1NOC=CO1 | 8.2 |

---

| isomer | energy |
|---|---|
| C#CCN1C(N)=NNC1C | 0.0 |
| C#CCN1C(=N)NNC1C | 0.4 |
| C#CC/N=C(\N)[N-]/[NH+]=C/C | 14.4 |
| C#CC[NH+]1C(=N)[N-]NC1C | 34.9 |

---

| isomer | energy |
|---|---|
| O=C[C@@H]1C[C@@H](P)CO1 | 0.0 |
| O/C=C1/CC(P)CO1 | 4.0 |
| C=C(CO)OCC=P | 24.7 |
| OC=C=CC(P)CO | 31.2 |